[1,4] hydrogen shift: 6 computed examples (gas phase, electronic energies; closed-shell steps only; machine-learned potential)

(barrier, reaction energy; kcal/mol)
NCC(F)(F)OC([O-])=C=[NH2+] | N=C=C(O)OC(F)(F)CN | 36.4 ± 0.7 | +3.6 ± 0.7
C[C@@]12CC=CN(S)[C@]1(C)CO2 | C[C@@]12CCC=[N+]([S-])[C@]1(C)CO2 | 55.4 ± 0.8 | -2.4 ± 0.8
CC(F)C#CNN | CC(F)/C=[C-]/[NH+]=N | 61.8 ± 0.5 | +16.3 ± 0.5
C=C=C(N[SiH3])C(=O)OC | C=C/C([NH+]=[SiH2])=C(/[O-])OC | 31.7 ± 0.6 | +9.5 ± 2.1
C=C1SNN2C(=C)N2C1=S | C=C1SN=[N+]2[C-](C)N2C1=S | 43.7 ± 0.7 | +28.0 ± 0.8
CC#CCN(S)/C(N)=C\C | CC#CCN([S-])C(=[NH2+])CC | 23.8 ± 0.7 | -16.0 ± 0.7